Calculated reaction path (electronic energies, gas phase; machine-learned potential, ±3 kJ/mol)

C[C@@H]1NCN[C@@H](C)O1 → C/C=N/CNC(C)O

Reactant (Å):
C 1.5 -2.0 -0.6
C 0.6 -0.8 -0.7
N 1.3 0.4 -1.0
C 0.3 1.5 -1.1
N -0.9 1.3 -0.3
C -0.6 0.5 0.9
C -1.9 0.3 1.7
O -0.2 -0.8 0.5
H 2.0 -2.1 -1.6
H 1.0 -2.9 -0.4
H 2.3 -1.8 0.1
H -0.1 -1.0 -1.5
H 1.9 0.6 -0.2
H 0.8 2.4 -0.7
H 0.0 1.6 -2.1
H -1.6 0.9 -0.8
H 0.2 1.0 1.5
H -2.2 1.2 2.2
H -2.7 -0.1 1.1
H -1.6 -0.4 2.5

Transition state (Å), 224 kJ/mol above it:
C 1.4 -2.1 -1.2
C 0.7 -0.8 -1.4
N 1.2 0.3 -1.0
C 0.3 1.5 -0.8
N -0.8 1.3 -0.0
C -0.5 0.6 1.3
C -1.9 0.3 1.9
O 0.3 -0.5 1.1
H 1.5 -2.6 -2.1
H 0.7 -2.7 -0.6
H 2.3 -2.0 -0.7
H -0.2 -0.8 -1.9
H 2.0 0.2 -0.3
H 1.0 2.3 -0.3
H 0.1 1.9 -1.8
H -1.5 0.7 -0.5
H -0.0 1.4 1.9
H -2.5 1.2 2.0
H -2.4 -0.4 1.3
H -1.7 -0.2 2.9

Product (Å), at 14 kJ/mol:
C 2.1 -1.8 -2.2
C 1.2 -0.6 -1.9
N 0.9 -0.2 -0.8
C 0.0 1.0 -0.7
N -1.1 0.9 0.2
C -0.7 0.6 1.6
C -2.0 0.7 2.4
O -0.2 -0.7 1.8
H 1.6 -2.5 -2.8
H 2.3 -2.2 -1.2
H 3.0 -1.4 -2.7
H 0.8 -0.0 -2.8
H 0.5 -0.8 1.1
H 0.7 1.8 -0.3
H -0.3 1.3 -1.7
H -1.7 0.2 -0.2
H -0.0 1.3 1.9
H -2.4 1.7 2.4
H -2.7 -0.1 2.1
H -1.7 0.4 3.5

Changing bonds at start, saddle and product (Å; atoms numbered as listed): C2–O8 1.44, 2.58, 3.96; N3–H13 1.01, 1.02, 2.01; O8–H13 2.62, 2.29, 0.97


C/N=N\C(N)OC[SiH](C)C → C=N/N=C/OC[SiH](C)C.N (loss of ammonia)

Reactant (Å):
C -0.7 -0.3 3.9
N 0.6 -0.6 3.3
N 0.9 -0.1 2.2
C -0.0 0.8 1.5
N 0.1 2.1 2.1
O 0.3 0.8 0.2
C 0.1 -0.5 -0.4
Si 0.6 -0.4 -2.2
C -0.4 0.9 -3.1
C 0.4 -2.0 -3.0
H -0.9 0.7 3.9
H -1.5 -0.9 3.3
H -0.7 -0.7 4.9
H -1.1 0.4 1.6
H 1.1 2.4 2.0
H -0.5 2.8 1.6
H -0.9 -0.8 -0.3
H 0.7 -1.2 0.1
H 2.1 0.0 -2.3
H -0.3 1.9 -2.6
H -1.5 0.7 -3.1
H -0.1 1.1 -4.1
H -0.6 -2.4 -3.0
H 0.7 -2.0 -4.1
H 1.0 -2.8 -2.5

Transition state (Å), 174 kJ/mol above it:
C -0.8 0.0 4.1
N 0.3 -0.6 3.5
N 0.6 -0.5 2.3
C -0.2 0.4 1.5
N -0.1 1.7 2.2
O 0.2 0.6 0.2
C 0.2 -0.6 -0.5
Si 0.8 -0.3 -2.3
C -0.4 0.9 -3.1
C 0.7 -1.9 -3.2
H -0.3 1.3 3.3
H -1.7 0.1 3.5
H -0.9 -0.2 5.1
H -1.3 0.1 1.6
H 0.8 2.1 2.1
H -0.8 2.4 1.9
H -0.8 -1.1 -0.5
H 0.8 -1.4 -0.0
H 2.1 0.2 -2.2
H -0.3 1.9 -2.5
H -1.4 0.6 -3.1
H -0.1 1.1 -4.1
H -0.3 -2.4 -3.2
H 1.0 -1.8 -4.2
H 1.4 -2.7 -2.7

Product (Å), at -16 kJ/mol:
C -1.1 0.4 4.5
N -0.9 -0.5 3.5
N -0.4 0.1 2.3
C -0.2 -0.8 1.4
N -0.4 3.3 2.7
O 0.2 -0.4 0.2
C 0.3 -1.5 -0.7
Si 0.9 -0.7 -2.3
C -0.1 0.8 -2.8
C 0.8 -2.1 -3.6
H 0.5 3.8 2.6
H -0.9 1.4 4.3
H -1.5 -0.0 5.4
H -0.4 -1.8 1.6
H -0.3 2.4 2.3
H -1.0 3.8 2.2
H -0.7 -1.9 -0.9
H 0.9 -2.3 -0.4
H 2.3 -0.3 -2.1
H -0.1 1.5 -2.0
H -1.1 0.5 -2.9
H 0.3 1.2 -3.7
H -0.2 -2.4 -3.8
H 1.2 -1.7 -4.6
H 1.4 -2.9 -3.4

Bond lengths, start to saddle to product (Å; atoms in order): C1–H11 1.09, 1.56, 4.25; C4–N5 1.43, 1.49, 4.29; N5–H11 2.52, 1.19, 1.01